Substituent effects on [R]C(F)C[Si](C)(C)C (loss of hydrogen fluoride), calculated (gas phase, electronic energies; products apart; closed-shell steps only; lowest routes found; ±0.7 kcal/mol)

R = methoxycarbonyl: COC(=O)C(F)C[Si](C)(C)C → COC(=O)/C=C/[Si](C)(C)C.F

R,barrier / kcal/mol,reaction energy / kcal/mol
formyl,58.8,9.9
methoxycarbonyl,59.2,10.2
H,59.0,13.8
methylthio,51.4,12.8
methylsulfonyl,64.3,12.0
trifluoromethoxy,60.7,17.7
acetyl,59.1,11.6